[R]C(=O)CC=O (loss of carbon monoxide): computed barriers against R (gas phase, electronic energies; products apart; lowest routes found; machine-learned potential, ±0.5 kcal/mol)

R = propynyl: CC#CC(=O)CC=O → C=C(O)C#CC.[C-]#[O+]

| R | barrier (kcal/mol) | reaction energy (kcal/mol) |
|---|---|---|
| cyano | 39 | +3 |
| methylsulfonyl | 40 | +5 |
| difluoromethyl | 41 | +5 |
| ethynyl | 41 | +5 |
| propynyl | 42 | +7 |
| 4-fluorophenyl | 42 | +9 |
| 4-pyridyl | 42 | +8 |
| 4-chlorophenyl | 43 | +10 |
| vinyl | 43 | +7 |
| chloromethyl | 43 | +8 |
| 2-thienyl | 43 | +11 |
| phenyl | 43 | +10 |
| 4-aminophenyl | 44 | +13 |
| tert-butyl | 44 | +9 |
| dimethylphosphino | 45 | +9 |
| isopropenyl | 45 | +9 |
| methylthio | 47 | +19 |
| methoxy | 51 | +23 |